Computed reactions, easiest found (gas phase, no zero-point energy; relative to separate molecules; products apart, ions in contact; closed-shell steps only; from a machine-learned potential)

Reactant: N=CC#CC1CC1
Product: C=CCC#CC=N
Reaction energy: -16 ± 2 kJ/mol
Barrier: 262 ± 9 kJ/mol

Reactant: N=CC#CC1CC1
Product: NC=C=C=C1CC1
Reaction energy: +81 ± 2 kJ/mol
Barrier: 273 ± 2 kJ/mol

Reactant: N=CC#CC1CC1
Product: C1=C=CNCCC=1
Reaction energy: +66 ± 2 kJ/mol
Barrier: 286 ± 9 kJ/mol

Reactant: N=CC#CC1CC1
Product: NC=C=C1[C@H]2C[C@@H]12
Reaction energy: +124 ± 2 kJ/mol
Barrier: 295 ± 2 kJ/mol

Reactant: N=CC#CC1CC1
Product: CCC=C=C=C=N
Reaction energy: +19 ± 2 kJ/mol
Barrier: 318 ± 2 kJ/mol

Reactant: N=CC#CC1CC1
Product: N=C/C=C1/[C@H]2C[C@@H]12
Reaction energy: +39 ± 2 kJ/mol
Barrier: 373 ± 9 kJ/mol

Reactant: N=CC#CC1CC1
Product: C#CC1CC1.C#N
Reaction energy: +48 ± 2 kJ/mol
Barrier: 415 ± 2 kJ/mol

* * *

Reactant: SCSC1CC=C(Br)C1
Product: C=S.SC1CC=C(Br)C1
Reaction energy: +108 ± 3 kJ/mol
Barrier: 176 ± 3 kJ/mol

Reactant: SCSC1CC=C(Br)C1
Product: Br[C@@]12CC[C@@H](C1)SCS2
Reaction energy: -72 ± 3 kJ/mol
Barrier: 224 ± 9 kJ/mol

Reactant: SCSC1CC=C(Br)C1
Product: Br[C@@H]1C[C@@H]2C[C@H]1SCS2
Reaction energy: -77 ± 3 kJ/mol
Barrier: 229 ± 3 kJ/mol

* * *

Reactant: CC(C)C(=O)[O-]
Product: CC(C)=C([O-])O
Reaction energy: +107 ± 1 kJ/mol
Barrier: 232 ± 1 kJ/mol

Reactant: CC(C)C(=O)[O-]
Product: C[C@@H]1C[C@@]1([O-])O
Reaction energy: +225 ± 1 kJ/mol
Barrier: 273 ± 1 kJ/mol

Reactant: CC(C)C(=O)[O-]
Product: C=CC.O=[C-]O
Reaction energy: +257 ± 1 kJ/mol
Barrier: 298 ± 1 kJ/mol

Reactant: CC(C)C(=O)[O-]
Product: C/C=C(\[O-])OC
Reaction energy: +166 ± 1 kJ/mol
Barrier: 425 ± 1 kJ/mol

* * *

Reactant: C/C(=C/Cl)C(C)F
Product: C=C/C(C)=C\Cl.F
Reaction energy: +50 ± 2 kJ/mol
Barrier: 259 ± 2 kJ/mol

Reactant: C/C(=C/Cl)C(C)F
Product: C/C=C(/C)C(F)Cl
Reaction energy: +6 ± 2 kJ/mol
Barrier: 309 ± 2 kJ/mol

Reactant: C/C(=C/Cl)C(C)F
Product: C/C=C(/Cl)C(C)F
Reaction energy: +8 ± 2 kJ/mol
Barrier: 411 ± 2 kJ/mol

* * *

Reactant: C=CSC1CO1.CC(Cl)CN
Product: C[C@@H](Cl)CN[C@H](C)S[C@H]1CO1
Reaction energy: -87 ± 3 kJ/mol
Barrier: 243 ± 3 kJ/mol

* * *

Reactant: NCC(C(=O)[O-])C1CC1
Product: [CH2-][C@@H]1COC(=O)[C@H]1CN
Reaction energy: +162 ± 3 kJ/mol
Barrier: 224 ± 3 kJ/mol

Reactant: NCC(C(=O)[O-])C1CC1
Product: [CH2-][C@@H]1COC(=O)[C@@H]1CN
Reaction energy: +175 ± 3 kJ/mol
Barrier: 229 ± 3 kJ/mol

Reactant: NCC(C(=O)[O-])C1CC1
Product: O=C=O.[CH2-]C/C=C\CN
Reaction energy: +232 ± 3 kJ/mol
Barrier: 273 ± 3 kJ/mol

Reactant: NCC(C(=O)[O-])C1CC1
Product: NCC1[CH-]CCOC1=O
Reaction energy: +187 ± 3 kJ/mol
Barrier: 300 ± 3 kJ/mol

Reactant: NCC(C(=O)[O-])C1CC1
Product: [CH2-]C[C@@H]1OC(=O)[C@H]1CN
Reaction energy: +236 ± 3 kJ/mol
Barrier: 351 ± 9 kJ/mol

* * *

Reactant: NC(=O)C=O.NC1=CONC1
Product: N=C1CNO[C@@H]1[C@H](O)C(N)=O
Reaction energy: -106 ± 3 kJ/mol
Barrier: 76 ± 3 kJ/mol

Reactant: NC(=O)C=O.NC1=CONC1
Product: N=C1CNOC1OCC(N)=O
Reaction energy: -78 ± 3 kJ/mol
Barrier: 128 ± 9 kJ/mol

Reactant: NC(=O)C=O.NC1=CONC1
Product: N=C(C=O)O[C@@H]1ONC[C@H]1N
Reaction energy: -29 ± 3 kJ/mol
Barrier: 180 ± 3 kJ/mol

* * *

Reactant: C/N=C(/OCO)C(C)=O
Product: C=O.CNC(=O)C(C)=O
Reaction energy: -4 ± 3 kJ/mol
Barrier: 73 ± 3 kJ/mol

Reactant: C/N=C(/OCO)C(C)=O
Product: C=N/C(OCO)=C(/C)O
Reaction energy: +65 ± 3 kJ/mol
Barrier: 199 ± 3 kJ/mol

Reactant: C/N=C(/OCO)C(C)=O
Product: C/N=C1/OCOC1(C)O
Reaction energy: +5 ± 3 kJ/mol
Barrier: 204 ± 3 kJ/mol

Reactant: C/N=C(/OCO)C(C)=O
Product: C/N=C(/O)C(C)=O.C=O
Reaction energy: +74 ± 3 kJ/mol
Barrier: 236 ± 3 kJ/mol

Reactant: C/N=C(/OCO)C(C)=O
Product: C=N[C@@]1(OCO)O[C@@H]1C
Reaction energy: +126 ± 3 kJ/mol
Barrier: 300 ± 3 kJ/mol

Reactant: C/N=C(/OCO)C(C)=O
Product: C=C(O)/C(=N\C)OCO
Reaction energy: +54 ± 3 kJ/mol
Barrier: 315 ± 3 kJ/mol